Loss of methanethiol: 10 computed examples (electronic energies, gas phase; products apart; closed-shell steps only; from a machine-learned potential, ±0.6 kcal/mol)

(barrier, reaction energy; kcal/mol)
- C=C(N=N)N(C)/C=C(\C)SC → C=C=CN(C)C(=C)N=N.CS: 89, +36
- CSC(C)(O)/C(C)=C\O → CC(=O)/C(C)=C\O.CS: 46, 0
- CS[C@H](F)[C@@H](C)[SiH3] → C/C([SiH3])=C\F.CS: 67, +21
- CC(C)C(C)(N)CS → C=C(N)C(C)C.CS: 83, +21
- CS/C(O)=C1/CCO1 → CS.O=C=C1CCO1: 50, +32
- CC(C)C(C)(N)CS → CC(=N)C(C)C.CS: 96, +17
- CNC(O)SC → C/N=C\O.CS: 40, +13
- C=NC(=C)[SiH](C)SC → C=NC(=C)[SiH]=C.CS: 76, +69
- CS[C@]1(O)CC=C(F)C[C@@H]1C → CC1CC(F)=CCC1=O.CS: 46, +12
- CNC(O)SC → CNC=O.CS: 30, -2